Isomers by computed energy, kcal/mol (gas phase, electronic energies; best shapes found; ±0.6 kcal/mol)

isomer,energy
OC/C(C=S)=C\NO,0.0
ON/C=C/C(O)C=S,7.7
ON/C=C\C(O)C=S,8.6
ON/C=C1\[C@H](O)[C@H]1S,28.4

isomer,energy
N=C1CCCC[C@H]1[C@H](N)F,0.0
NC1=C(C(N)F)CCCC1,0.3
C=CC[C@H](C(=C)N)[C@@H](N)F,25.3

isomer,energy
C#CCC(C)(C)Cl,0.0
CC(C)=C=CCCl,1.5
C#CC(C)(C)CCl,3.5
CC1(C)C/C1=C\Cl,7.0
C=C1C(Cl)C1(C)C,9.2

isomer,energy
CC[C@H]1C[C@H](C)N=C1N,0.0
C/C=C/C(=N)NC(C)C,16.6
C/C=C/C(N)=N\C(C)C,18.3
C=C/C=C(\N)NC(C)C,25.0
C/C=N\C(N)=C/C(C)C,26.1

isomer,energy
CC(=N)OC(C)(Cl)CO,0.0
CN[C@H]1OC[C@@](C)(Cl)O1,3.4
C[C@H]1NOC[C@@](C)(Cl)O1,35.9
C=C(Cl)CONC(C)O,50.2

isomer,energy
C=C(CC(C)=O)C(=N)P,0.0
CC(=O)CC1=C(P)NC1,14.0
C=C(O)CC1=C(P)NC1,26.3
CC(=O)CC1=C([PH-])[NH2+]C1,39.6
C[C@]1(O)CC2=CN[C@]21P,51.1

isomer,energy
CS[SiH2]C(CN)CC=O,0.0
CSC(C)([SiH3])CNC=O,6.2
CS[C@]1([SiH3])CN[C@@H](O)C1,15.0
CSC([SiH3])(CN)CC=O,23.3
CSC([SiH3])(/C=C\O)CN,26.7

isomer,energy
CC(CF)C(=O)[O-],0.0
CO/C([O-])=C\CF,33.7
[CH2-]OC(=O)CCF,67.7
CO/C(O)=[C-]\CF,87.9

isomer,energy
C[C@H](Cl)C1=C[C@H]2C[C@@H]1C[C@@H]2[SiH3],0.0
C[C@H](Cl)[C@H]1C[C@@H]2C=C([SiH3])C[C@H]12,6.1
C=C([C@H](C)Cl)[C@@H]1C=C[C@@H]([SiH3])C1,9.3